Computed reactions, easiest found (gas phase, no zero-point energy; reactants and products apart; from a machine-learned potential, ±0.8 kcal/mol)

# Cl.O=C1C=C(Br)C(=O)O1
- O=C1OC(O)(Cl)C=C1Br: barrier 27.1 kcal/mol; ΔE 4.1 kcal/mol
- O=C1C=C(Br)C(O)(Cl)O1: barrier 29.9 kcal/mol; ΔE 0.6 kcal/mol
- O=C(Cl)/C=C(/Br)C(=O)O: barrier 36.1 kcal/mol; ΔE 0.9 kcal/mol
- O=C1CC(Cl)(Br)C(=O)O1: barrier 49.9 kcal/mol; ΔE -10.0 kcal/mol
- O=C1OC(=O)[C@@H](Br)[C@@H]1Cl: barrier 54.6 kcal/mol; ΔE -10.6 kcal/mol

# CC(O)(Cl)N1OO1.CC1NC1=S
- CC(O)(Cl)N=O.CC1NC(=S)O1: barrier 30.2 kcal/mol; ΔE -107.2 kcal/mol

# CO.O=C1C=C(OC(F)(F)F)C(=O)O1
- COC1(O)OC(=O)C=C1OC(F)(F)F: barrier 33.7 kcal/mol; ΔE -9.0 kcal/mol
- COC(=O)/C(=C\C(=O)O)OC(F)(F)F: barrier 33.8 kcal/mol; ΔE -14.3 kcal/mol
- COC1(OC(F)(F)F)CC(=O)OC1=O: barrier 44.1 kcal/mol; ΔE -18.7 kcal/mol
- CO[C@@H]1C(=O)OC(=O)[C@H]1OC(F)(F)F: barrier 49.1 kcal/mol; ΔE -11.0 kcal/mol

# B[C@@H]([C@@H](O)S)N(C)PCCC
- [BH2-]=C(C([OH2+])S)N(C)PCCC: barrier 45.0 kcal/mol; ΔE 41.8 kcal/mol